Calculated reaction energies (gas phase, no zero-point energy; reactants and products apart; closed-shell steps only)

product, reaction energy (kcal/mol)

**CC(C)C(F)=S**
CC(C)=C(F)S	7.9 ± 0.4
CC(C)=C=S.F	20.6 ± 0.4  (loss of hydrogen fluoride)
C[C@H]1S[C@@]1(C)F	3.5 ± 0.4
C=CC.FC=S	31.7 ± 0.4  (loss of propene)

**CC1=C(NC(C)C)C1P**
CC1=CC/1=N/C(C)C.P	22.6 ± 0.6
C=C1C=C1NC(C)C.P	27.4 ± 0.6

**O=NC(F)C/C=C/O[SiH3]**
C=CC(O[SiH3])O/N=C/F	-8.6 ± 0.6  ([3,3] sigmatropic shift)
F[C@H]1C=C[C@@H](O[SiH3])ON1	-19.8 ± 0.6

**CC#CC(O)(CC)N=O**
CC#CC(=O)N(O)CC	-22.1 ± 0.6
CC#CC(=O)CC.N=O	17.4 ± 0.6
C=C.CC#C/C(O)=N\O	9.7 ± 0.6  (loss of ethylene)
CCC(=C=C(C)O)N=O	1.4 ± 0.6  ([1,3] shift of a group)
CC1=CC(O)(N=O)CC1	-32.4 ± 0.6
C/C=C1/OC1(CC)N=O	9.4 ± 0.7

**CC(C)C(=S)OC1=CC1**
C=C=CSC(=O)C(C)C	-37.7 ± 0.6
C#CCSC(=O)C(C)C	-35.4 ± 0.6
CC(C)=C(S)OC1=CC1	11.3 ± 0.6  ([1,3] hydrogen shift)
CC(C)C=S.O=C1C=C1	9.0 ± 0.6

**C/C=C/[C@]12C=N[C@H]1CN2**
C/C=C/C1=CN=CCN1	-38.3 ± 0.6  (ring opening)

**CC1C=CCO1.Oc1[c-][s+]on1**
C[C@]1([C@H]2SON=C2O)C=CCO1	-39.1 ± 0.8  (addition)
C[C@H]1C=C[C@H]([C@@H]2SON=C2O)O1	-40.2 ± 0.8  (addition)
C[C@H]1C[C@H](Oc2[c-][s+]on2)CO1	-17.7 ± 0.8  (addition)

**CPC(=N)C(C)(C)S**
C=C(C)C(=N)PC.S	19.4 ± 0.6  (loss of hydrogen sulfide)
C/P=C(\N)C(C)(C)S	-3.7 ± 0.6  ([1,3] hydrogen shift)

**CC1(Br)C=CO1.O/C=N\CPS**
C[C@]1(Br)C[C@H](SPC/N=C\O)O1	-31.9 ± 0.8  (addition)

**COC(C)/C(F)=C(/C)C#N**
C/C=C(\F)C(C)C#N.C=O	13.1 ± 0.7  (loss of formaldehyde)
C=C/C(F)=C(/C)C#N.CO	15.1 ± 0.7  (loss of methanol)
COC(C)=C=C(C)C#N.F	23.1 ± 0.7  (loss of hydrogen fluoride)
CO[C@H]1C[C@@]1(F)C(C)=C=N	38.8 ± 0.7
COCC/C(F)=C(/C)C#N	0.8 ± 0.7

**C=CC(C)(N)C(C)=O**
C=C[C@]1(C)N[C@@]1(C)O	18.6 ± 0.6
C/C=C(/C)N.C=C=O	21.5 ± 0.6  (loss of ketene)
C=CC(=C)C(C)=O.N	14.0 ± 0.6  (loss of ammonia)
C#C.C/C(N)=C(\C)O	45.1 ± 0.6  (loss of acetylene)
C=[C-]C(C)([NH3+])C(C)=O	62.2 ± 0.6  ([1,3] hydrogen shift)

**C=C(Br)C#CC=C=O**
O=C1C=C=C=C(Br)C1	21.3 ± 0.6  (ring closure (ring of 6))
C=C=C=C(Br)C=C=O	6.9 ± 0.6  ([1,3] shift of a group)
Br.C#CC#CC=C=O	28.6 ± 0.7  (loss of hydrogen bromide)
C=C(Br)C#CC#CO	27.7 ± 0.6